Isomers by computed energy, eV (gas phase, no zero-point energy; best shapes found; from a machine-learned potential)

C[C@@H](O)[C@H]1COC[C@H]1F  0.00
C=C([C@@H](C)O)[C@H](F)CO  0.38 ± 0.03
C[C@H]1O[C@]1(C)[C@H](F)CO  0.64 ± 0.03
C[C@H]1O[C@@]1(C)[C@H](F)CO  0.74 ± 0.03

---

CC[C@H]1C(=O)C[C@@H]1C  0.00
C=CCC(=O)CCC  0.01 ± 0.01
C=C/C=C(\O)CCC  0.25 ± 0.01
C=C/C=C(/O)CCC  0.28 ± 0.01

---

CCCCC(=O)F  0.00
FC1CCCCO1  0.46 ± 0.02
O=CCCCCF  0.90 ± 0.02
C=CCCC(O)F  0.96 ± 0.02
FCC1CCCO1  0.98 ± 0.02
OCCC/C=C\F  1.44 ± 0.02
OCCC/C=C/F  1.49 ± 0.02
OCC[C@H]1C[C@H]1F  1.78 ± 0.02

---

CP1CCC(O)S1  0.00
CP1CC(S)CO1  0.17 ± 0.02
CP1CC(CO)S1  0.52 ± 0.02
CPCC(=S)CO  1.26 ± 0.02
C=PCC(S)CO  1.55 ± 0.02

---

C=C(CC)C/N=C(\S)C#CCl  0.00
CCC1(C)CN1C(=S)C#CCl  0.08 ± 0.03
CC/C(C)=[N+]1\CC(Cl)=C=C1[S-]  0.57 ± 0.03

---

C/C=C(\Cl)CC#CC=C=S  0.00
C/C=C(/Cl)CC#CC=C=S  0.07 ± 0.03
C/C=C(/Cl)CC=C=C=C=S  0.09 ± 0.03
CCC1(Cl)CC1=C=C=C=S  0.68 ± 0.03
CC/C(Cl)=C1/CC1=C=C=S  0.77 ± 0.03

---

C=NCC(C)N=C=O  0.00
CN1C=CN=C(O)C1  0.14 ± 0.02
CN1CC=NC(=O)C1  0.32 ± 0.02
CN1C=C(O)N=CC1  0.67 ± 0.02
C[N+]1=CC([O-])=NCC1  1.32 ± 0.02
C=NC/C=N\C(=C)O  1.35 ± 0.02
C=[N+]1CCN=C([O-])C1  1.78 ± 0.02

---

CB[C@H]1CC[C@@H]1N(C)C  0.00
B[C@H]1CC[C@]1(C)N(C)C  0.49 ± 0.03
C[BH2-]C1CCC1=[N+](C)C  0.61 ± 0.03

---

C[C@H]1CSCC[Si@@H]1C  0.00
C[C@H]1CS[C@@H](C)[Si@@H]1C  0.07 ± 0.03
C[C@H]1CS[C@H](C)[Si@@H]1C  0.08 ± 0.02
C[Si@H]1CCC[C@H]1CS  0.21 ± 0.02
C[C@H]1[C@H](S)[C@@H](C)[Si@@H]1C  0.76 ± 0.02
C=C[Si@H](C)[C@@H](C)CS  0.89 ± 0.02

---

CC1=CN=C(S)CC1C  0.00
C/C(=C/N=C=S)C(C)C  0.09 ± 0.03
CC1=CCC(C)(S)N=C1  0.21 ± 0.03
C[C@H]1C=C(S)N=C[C@H]1C  0.34 ± 0.03
C[C@H]1C=N[C@]2(S)C[C@]12C  0.69 ± 0.03